Calculated start, saddle point and product (gas phase, electronic energies; from a machine-learned potential, ±0.6 kcal/mol)

C/C(=C/CN=N)N=O → C=CC(C)N=O.N#N (loss of nitrogen)

15
reactant, positions in Å
C -1.880 -0.125 1.029
C -0.731 -0.160 0.081
C 0.491 -0.663 0.342
C 1.642 -0.647 -0.597
N 2.486 0.610 -0.544
N 1.940 1.691 -0.322
N -0.910 0.345 -1.251
O -2.024 0.793 -1.458
H -2.243 0.894 1.152
H -2.711 -0.711 0.640
H -1.582 -0.522 1.995
H 0.675 -1.047 1.338
H 1.325 -0.720 -1.635
H 2.330 -1.458 -0.381
H 0.918 1.594 -0.150

15
transition state, 8.2 kcal/mol above the reactant
C -1.693 0.149 1.039
C -0.602 -0.063 0.037
C 0.474 -0.919 0.232
C 1.557 -0.957 -0.649
N 2.311 0.778 -0.407
N 1.539 1.623 -0.160
N -0.851 0.301 -1.329
O -1.935 0.829 -1.513
H -2.000 1.192 1.068
H -2.574 -0.433 0.773
H -1.354 -0.152 2.029
H 0.596 -1.338 1.223
H 1.380 -0.787 -1.701
H 2.397 -1.592 -0.412
H 0.479 1.245 0.013

15
product, -53.5 kcal/mol relative to the reactant
C -1.809 -0.102 0.876
C -0.480 0.312 0.274
C 0.563 -0.762 0.375
C 1.108 -1.419 -0.648
N 3.196 1.863 -0.767
N 2.350 2.301 -0.222
N -0.563 0.766 -1.149
O -1.678 0.749 -1.609
H -2.528 0.713 0.844
H -2.226 -0.948 0.334
H -1.655 -0.393 1.913
H 0.854 -1.017 1.388
H 0.853 -1.198 -1.674
H 1.836 -2.197 -0.472
H -0.095 1.207 0.779

Bond lengths, start to saddle to product (Å; atoms in order): C4–N5 1.52, 1.91, 3.89; N6–H15 1.04, 1.14, 2.86; C2–H15 2.42, 1.70, 1.10


CC1=[N+](CF)[C-](Cl)O1 → C/C(=N\CF)O[C]Cl (ring opening)

13
reactant, positions in Å
C -1.209 0.027 1.461
C -0.309 0.637 0.467
O -0.350 1.883 0.034
C 0.283 1.414 -1.233
Cl 1.827 2.222 -1.467
N 0.402 0.141 -0.536
C 0.755 -1.171 -0.943
F 2.037 -1.467 -0.552
H -2.206 -0.104 1.036
H -0.823 -0.940 1.776
H -1.287 0.676 2.329
H 0.089 -1.897 -0.480
H 0.702 -1.219 -2.026

13
transition state, 12.7 kcal/mol above the reactant
C -1.126 0.063 1.292
C -0.226 0.575 0.228
O -0.247 1.880 -0.020
C 0.277 1.890 -1.353
Cl 1.740 2.822 -1.276
N 0.581 -0.000 -0.591
C 0.649 -1.415 -0.747
F 1.943 -1.830 -0.533
H -2.137 -0.043 0.901
H -0.785 -0.896 1.670
H -1.151 0.784 2.105
H 0.012 -1.953 -0.041
H 0.380 -1.672 -1.770

13
product, -2.8 kcal/mol relative to the reactant
C -1.229 0.221 0.184
C 0.231 0.355 -0.082
O 0.723 1.660 -0.337
C -0.147 2.628 -0.331
Cl 0.740 4.077 -0.684
N 1.133 -0.512 -0.132
C 0.802 -1.885 0.088
F 1.953 -2.624 0.024
H -1.805 0.523 -0.688
H -1.459 -0.812 0.432
H -1.532 0.871 1.001
H 0.368 -2.043 1.076
H 0.132 -2.256 -0.688

Changing bonds at start, saddle and product (Å; atoms numbered as listed): C4–N6 1.46, 2.06, 3.40


C=C(CN)C(Br)OC=N → NC/C(=C/Br)CNC=O ([3,3] sigmatropic shift)

18
reactant, positions in Å
C 0.747 0.323 2.051
C 0.198 -0.159 0.938
C -1.283 -0.046 0.654
N -1.823 -1.308 0.141
C 0.948 -0.887 -0.145
Br 2.897 -0.859 0.066
O 0.584 -0.442 -1.428
C 0.788 0.878 -1.682
N 0.293 1.370 -2.731
H 1.808 0.266 2.235
H 0.125 0.784 2.805
H -1.785 0.194 1.589
H -1.452 0.792 -0.032
H -1.670 -1.365 -0.858
H -2.823 -1.333 0.280
H 0.698 -1.941 -0.133
H 1.390 1.391 -0.934
H 0.548 2.349 -2.796

18
transition state, 36.0 kcal/mol above the reactant
C 0.456 1.088 1.126
C 0.024 -0.187 0.873
C -1.463 -0.448 0.743
N -1.735 -1.589 -0.120
C 0.893 -1.107 0.286
Br 2.753 -1.010 0.549
O 0.629 -0.429 -1.564
C 1.123 0.750 -1.552
N 0.470 1.755 -1.014
H 1.503 1.300 1.283
H -0.251 1.852 1.414
H -1.872 -0.664 1.732
H -1.918 0.485 0.392
H -1.481 -1.351 -1.072
H -2.720 -1.808 -0.107
H 0.559 -2.092 0.013
H 2.149 0.875 -1.919
H 1.065 2.583 -1.041

18
product, -21.6 kcal/mol relative to the reactant
C 0.343 1.154 0.675
C 0.140 -0.341 0.637
C -1.260 -0.814 0.340
N -1.332 -2.253 0.125
C 1.127 -1.210 0.837
Br 2.906 -0.668 1.188
O -0.801 1.786 -1.815
C 0.400 1.889 -1.657
N 1.044 1.668 -0.488
H 0.915 1.430 1.558
H -0.625 1.651 0.716
H -1.887 -0.566 1.201
H -1.631 -0.214 -0.498
H -0.980 -2.479 -0.797
H -2.295 -2.557 0.147
H 0.997 -2.278 0.817
H 1.081 2.198 -2.463
H 2.046 1.609 -0.502

Changing bonds at start, saddle and product (Å; atoms numbered as listed): C5–O7 1.41, 1.99, 4.44; C1–N9 4.92, 2.24, 1.45